Calculated relative energies of isomers, kcal/mol (gas phase, no zero-point energy; best shapes found)

CNC1CCC[SiH2]1  0.0
C[C@@H]1CN[C@@H]([SiH3])C1  4.7 ± 0.5
CN1CCCC1[SiH3]  8.9 ± 0.5
C=CCC([SiH3])NC  23.3 ± 0.5

CC(=C=C=CF)CC=N  0.0
C/N=C/C(C)=C=C=CF  0.1 ± 0.6
CC(=C=C=CF)C1CN1  15.6 ± 0.6
C=[NH+][CH-]C(C)=C=C=CF  25.4 ± 0.7

CCC(F)(C(=S)OC)P(C)Cl  0.0
COC(=S)[C@H](C)[C@H](F)P(C)Cl  0.3 ± 0.8
CO[C@@]1(S)[C@H](C)[C@]1(F)P(C)Cl  24.3 ± 0.8

CC1=C(N)COCC12SN2S  0.0
CC1=C(N)COCC1(S)N=S  0.8 ± 2.1
C[C@@]12C(N)=COC[C@]1(S)N2S  3.6 ± 2.1

C#C/C=C(\C)N(N)CON  0.0
C=C=CC(=C)N(N)CON  5.9 ± 0.7
C#C/C=C(\C)N(N)C[NH2+][O-]  18.2 ± 0.7
C#C[CH-]C(=C)[NH+](N)CON  53.4 ± 0.7

CC1=CC=C(C)C(Cl)C1=S  0.0
CC1=CC(=S)C(C)(Cl)C=C1  0.7 ± 0.7
CC1=C(Cl)C(=S)C(C)C=C1  1.5 ± 0.7
C=C1C=C[C@@H](C)C(=S)[C@H]1Cl  9.9 ± 0.7